Computed reactions and their energies (gas phase, no zero-point energy; ±1 kcal/mol)

**Oc1cc(-c2ccc(F)cc2)ccn1**
- O=c1cc(-c2ccc(F)cc2)cc[nH]1: ΔE = 1 kcal/mol  (hydrogen shift)